Easiest reactions found, calculated (gas phase, electronic energies; products apart; closed-shell steps only; machine-learned potential)

**CCC(O)B(C)C=O**

| product | reaction energy (kcal/mol) | barrier (kcal/mol) | kind |
|---|---|---|---|
| CCC(O)[BH-](C)C#[O+] | -11.7 ± 0.6 | 10.2 ± 0.6 | [1,2] hydrogen shift |
| CCC1OC2[OH+][B-]12C | 12.4 ± 0.6 | 41.4 ± 0.6 |  |
| C/B=C/O.CCC=O | 46.1 ± 0.6 | 50.4 ± 0.7 |  |
| CC[C@@H](O)B1O[C@@H]1C | -12.5 ± 0.6 | 51.8 ± 0.6 |  |
| C/C=C\[B-](C)([OH2+])C=O | -11.9 ± 0.6 | 66.7 ± 0.6 |  |

**COCc1c[n+](C)[c-]n1C**

| product | reaction energy (kcal/mol) | barrier (kcal/mol) | kind |
|---|---|---|---|
| C=C1CN(C)[C]N1C.C=O | 22.5 ± 0.7 | 55.5 ± 0.8 | loss of formaldehyde |
| COCc1cn(C)c(C)n1 | -33.2 ± 0.7 | 60.7 ± 0.7 | [1,2] shift of a group |
| COCc1cnc(C)n1C | -34.3 ± 0.7 | 61.1 ± 0.7 | [1,2] shift of a group |
| COCC1[C]N(C)[C]N1C | 47.9 ± 0.7 | 66.6 ± 0.7 | [1,2] hydrogen shift |
| C/N=C1\C(COC)=CN1C | 22.2 ± 0.7 | 85.8 ± 0.8 | [1,2] shift of a group |
| C.Cn1[c-][n+](C)cc1C=O | -4.8 ± 0.7 | 90.7 ± 2.1 | loss of methane |

**C[C@@H]1S[C@@]12C[C@@H]2P**

| product | reaction energy (kcal/mol) | barrier (kcal/mol) | kind |
|---|---|---|---|
| C[C@@H]1C(=S)C[C@@H]1P | -8.9 ± 0.5 | 42.3 ± 2.1 |  |
| C[C@H]1C[C@H](P)C1=S | -11.8 ± 0.5 | 44.3 ± 2.1 |  |
| C=C[C@@]1(S)C[C@@H]1P | 0.0 ± 0.5 | 56.7 ± 0.5 |  |
| C/C(S)=C1/CC1P | 4.4 ± 0.5 | 58.3 ± 2.1 |  |
| C[C@H](S)C1=C[C@@H]1P | 22.0 ± 0.5 | 76.3 ± 0.5 |  |